Computed activation energies (gas phase, electronic energies; relative to separate molecules; closed-shell steps only; machine-learned potential, ±0.03 eV)

{
  "reactant": "BCC/C=N/C.NC1(Cl)C=N1",
  "reactions_ev": [
    {
      "product": "BCC[C@H](N=C)N1C[C@]1(N)Cl",
      "barrier": 1.43,
      "type": "addition"
    }
  ]
}
{
  "reactant": "COC([O-])c1ccncc1",
  "reactions_ev": [
    {
      "product": "C[O-].O=Cc1ccncc1",
      "barrier": 0.74,
      "type": "dissociation"
    },
    {
      "product": "COC1C=NC=C/C1=C/[O-]",
      "barrier": 1.19,
      "type": "shift of a group"
    }
  ]
}
{
  "reactant": "N#CCC(=O)CC(=O)c1ccco1",
  "reactions_ev": [
    {
      "product": "N#CC/C(O)=C\\C(=O)c1ccco1",
      "barrier": 2.69,
      "type": "[1,3] hydrogen shift"
    },
    {
      "product": "N=C=CC(=O)CC(=O)c1ccco1",
      "barrier": 3.7
    },
    {
      "product": "C=C=CC(=O)C(=O)CC(=O)CC#N",
      "barrier": 4.1
    }
  ]
}
{
  "reactant": "C=CO/C(C(C)=C=O)=C(\\F)Cl",
  "reactions_ev": [
    {
      "product": "CC(=C=C(F)Cl)C(=O)CC=O",
      "barrier": 0.98,
      "type": "[3,3] sigmatropic shift"
    }
  ]
}